Calculated reaction energies (electronic energies, gas phase; products apart; ±0.7 kcal/mol)

C=C[C:1](/N=C\[OH:3])(C(C)=O)[F:2] → C=C/[C:1](=N/C=[O:3])C(C)=O.[FH:2] (loss of hydrogen fluoride): broken C1–F2, O3–H4; formed F2–H4; energy change +10.1 kcal/mol

CC(=O)C(F)(/N=C\[OH:3])[CH:2]=[CH2:1] → CC(=O)[C@]1(F)N=C[O:3][C@@H:2]1[CH3:1] (rearrangement): broken O3–H4; formed C1–H4, C2–O3; energy change -12.3 kcal/mol

CSS[C@@H]1O[CH2:1][O:2][C@:3]1(C)[Cl:4] → CSSC(O[CH2:1][Cl:4])[C:3](C)=[O:2] (rearrangement): broken C1–O2, C3–Cl4; formed C1–Cl4; energy change +2.9 kcal/mol

CSS[C@@H]1OC[O:1][C@@:2]1(Cl)[CH3:3] → CSSC(OC[OH:1])[C:2](Cl)=[CH2:3] (rearrangement): broken O1–C2, C3–H4; formed O1–H4; energy change +14.4 kcal/mol

CSS[C@@H:1]1OC[O:2][C@:3]1(C)Cl → CSS/[C:1](OC[OH:2])=[C:3](\C)Cl (rearrangement): broken C1–H4, O2–C3; formed O2–H4; energy change +12.3 kcal/mol

CC/C(=C(\N)[CH3:1])[CH:2](C)[OH:3] → CC/C(C(N)=[CH2:1])=[CH:2]\C.[OH2:3] (loss of water): broken C1–H4, C2–O3; formed O3–H4; energy change +11.5 kcal/mol

CC/C(=C(/C)N)[CH:1]([CH3:2])[OH:3] → CC/C(=C(/C)N)[CH:1]=[CH2:2].[OH2:3] (loss of water): broken C1–O3, C2–H4; formed O3–H4; energy change +10.3 kcal/mol

CC/[C:1](=C(/C)[NH2:2])C(C)O → CC[C@H:1](C(C)=[NH:2])[C@H](C)O ([1,3] hydrogen shift): broken N2–H3; formed C1–H3; energy change -6.0 kcal/mol

CC/C(=C(/C)N)[CH:1]([CH3:2])[OH:3] → CC/C(=C(/C)N)[CH:1]=[O:3].[CH4:2] (loss of methane): broken C1–C2, O3–H4; formed C2–H4; energy change +2.6 kcal/mol